Lowest calculated barriers found (electronic energies, gas phase; reactants and products apart; closed-shell steps only; from a machine-learned potential)

reactant: CBC(=O)C(=O)CC
product: CBOC(=C=O)CC
barrier: 17.5 ± 0.6 kcal/mol
reaction energy: -13.0 ± 0.6 kcal/mol

reactant: CBC(=O)C(=O)CC
product: CCC1OB(C)C1=O
barrier: 37.3 ± 0.6 kcal/mol
reaction energy: -29.0 ± 0.6 kcal/mol

reactant: CBC(=O)C(=O)CC
product: CCC(=O)C1OB1C
barrier: 42.6 ± 0.6 kcal/mol
reaction energy: -23.8 ± 0.6 kcal/mol

reactant: CBC(=O)C(=O)CC
product: CCC(=O)C1(C)BO1
barrier: 47.5 ± 0.6 kcal/mol
reaction energy: -13.3 ± 0.6 kcal/mol

reactant: CBC(=O)C(=O)CC
product: CC[C]OBC(C)=O
barrier: 53.0 ± 0.6 kcal/mol
reaction energy: 35.2 ± 0.6 kcal/mol

reactant: CBC(=O)C(=O)CC
product: C/C=C1/O[BH-](C)C1=[OH+]
barrier: 54.8 ± 0.6 kcal/mol
reaction energy: 19.8 ± 0.6 kcal/mol

reactant: C/C=N/C1(SC)CCCO1
product: C=S.CC/N=C1/CCCO1
barrier: 38.1 ± 0.7 kcal/mol
reaction energy: 21.0 ± 0.7 kcal/mol

reactant: C/C=N/C1(SC)CCCO1
product: CC/N=C(\CCC=O)SC
barrier: 67.8 ± 0.7 kcal/mol
reaction energy: 0.5 ± 0.7 kcal/mol

reactant: C/C=N/C1(SC)CCCO1
product: C=CCO/C(=N\CC)SC
barrier: 69.2 ± 0.7 kcal/mol
reaction energy: 16.0 ± 0.7 kcal/mol

reactant: C/C=N/C1(SC)CCCO1
product: C/C=[N+](\C)C1([S-])CCCO1
barrier: 72.8 ± 0.7 kcal/mol
reaction energy: 24.4 ± 0.7 kcal/mol

reactant: C/C=N/C1(SC)CCCO1
product: C[C@H]1CS[C@@]2(CCCO2)N1
barrier: 80.7 ± 0.7 kcal/mol
reaction energy: -13.2 ± 0.7 kcal/mol

reactant: C=C(O)N1CO1.NC#CCNS
product: N=C=C(CNS)C/C(O)=N\CO
barrier: 14.8 ± 2.2 kcal/mol
reaction energy: -87.4 ± 0.8 kcal/mol

reactant: CCC#CC(C)(O)O
product: CCC#CC(C)=O.O
barrier: 44.3 ± 0.3 kcal/mol
reaction energy: 5.3 ± 0.3 kcal/mol

reactant: CCC#CC(C)(O)O
product: C#CCC.CC(=O)O
barrier: 62.9 ± 0.3 kcal/mol
reaction energy: -3.2 ± 0.3 kcal/mol

reactant: CCC#CC(C)(O)O
product: C=C(O)C#CCC.O
barrier: 68.2 ± 0.3 kcal/mol
reaction energy: 15.5 ± 0.3 kcal/mol

reactant: CCC#CC(C)(O)O
product: C.CCC#CC(=O)O
barrier: 82.8 ± 0.3 kcal/mol
reaction energy: -2.9 ± 0.3 kcal/mol

reactant: CCC#CC(C)(O)O
product: CCC1=CC(C)(O)O1
barrier: 102.8 ± 0.3 kcal/mol
reaction energy: -5.0 ± 0.3 kcal/mol

reactant: CN(C)C1=CC1(C)ON
product: CC1=C(N(C)C)C1.N=O
barrier: 40.6 ± 0.6 kcal/mol
reaction energy: 30.4 ± 0.6 kcal/mol

reactant: CN(C)C1=CC1(C)ON
product: CN(C)[C@]12C[C@@]1(C)ON2
barrier: 40.7 ± 0.6 kcal/mol
reaction energy: -9.0 ± 0.6 kcal/mol

reactant: CN(C)C1=CC1(C)ON
product: CC1=CC1N(C)C.N=O
barrier: 52.7 ± 0.7 kcal/mol
reaction energy: 33.3 ± 0.6 kcal/mol

reactant: COC1=CC(C)=NC1(Cl)OC
product: COC1=NC(C)=CC1(Cl)OC
barrier: 18.6 ± 0.8 kcal/mol
reaction energy: -0.1 ± 0.8 kcal/mol

reactant: COC1=CC(C)=NC1(Cl)OC
product: COC1(OC)C=C(C)N=C1Cl
barrier: 42.6 ± 0.8 kcal/mol
reaction energy: 9.7 ± 0.8 kcal/mol

reactant: COC1=CC(C)=NC1(Cl)OC
product: C=O.COC1=CC(C)N=C1Cl
barrier: 51.1 ± 0.8 kcal/mol
reaction energy: 15.3 ± 0.8 kcal/mol

reactant: COC1=CC(C)=NC1(Cl)OC
product: C=O.COC1=C(Cl)N=C(C)C1
barrier: 62.7 ± 0.8 kcal/mol
reaction energy: 19.9 ± 0.8 kcal/mol

reactant: COC1=CC(C)=NC1(Cl)OC
product: CCl.COC1=CC(C)=NC1=O
barrier: 70.3 ± 0.8 kcal/mol
reaction energy: 3.9 ± 0.8 kcal/mol